Calculated barriers for different R in [R]c1cc[nH]n1 ([1,5] hydrogen shift) (electronic energies, gas phase; closed-shell steps only; lowest routes found)

R = cyclobutyl: c1cc(C2CCC2)n[nH]1 → C1=C(C2CCC2)N=NC1

| R | barrier (kcal/mol) | reaction energy (kcal/mol) |
|---|---|---|
| amino | 51.5 ± 0.4 | 24.5 ± 0.4 |
| dimethylamino | 51.5 ± 0.6 | 23.8 ± 0.6 |
| hydroxy | 51.7 ± 0.4 | 25.8 ± 0.4 |
| acetamido | 52.0 ± 0.6 | 24.7 ± 0.6 |
| methoxy | 52.2 ± 0.5 | 26.4 ± 0.5 |
| mercapto | 53.2 ± 0.4 | 25.6 ± 0.4 |
| tert-butyl | 53.2 ± 0.6 | 25.0 ± 0.6 |
| methylthio | 53.3 ± 0.5 | 26.9 ± 0.5 |
| fluoro | 53.6 ± 0.4 | 27.3 ± 0.4 |
| isopropyl | 53.7 ± 0.6 | 25.3 ± 0.6 |
| ethyl | 53.7 ± 0.5 | 25.5 ± 0.5 |
| 2-hydroxyethyl | 53.7 ± 0.6 | 25.3 ± 0.6 |
| methyl | 53.8 ± 0.5 | 25.8 ± 0.4 |
| trifluoromethoxy | 53.8 ± 0.7 | 26.7 ± 0.7 |
| 4-methoxyphenyl | 53.8 ± 0.9 | 25.8 ± 0.9 |
| aminomethyl | 53.9 ± 0.5 | 25.7 ± 0.5 |
| carboxymethyl | 53.9 ± 0.6 | 26.1 ± 0.6 |
| 2-furyl | 54.0 ± 0.7 | 25.6 ± 0.7 |
| cyclobutyl | 54.0 ± 0.6 | 25.5 ± 0.6 |
| propargyl | 54.2 ± 0.6 | 25.7 ± 0.6 |
| hydroxymethyl | 54.2 ± 0.5 | 26.6 ± 0.5 |
| allyl | 54.3 ± 0.6 | 25.8 ± 0.6 |
| cyanomethyl | 54.4 ± 0.6 | 26.6 ± 0.6 |
| 2-thienyl | 54.4 ± 0.7 | 26.0 ± 0.7 |
| chloro | 54.5 ± 0.4 | 27.1 ± 0.4 |
| oxiranyl | 54.5 ± 0.6 | 27.2 ± 0.6 |
| fluoromethyl | 54.5 ± 0.5 | 26.9 ± 0.5 |
| bromo | 54.6 ± 0.4 | 27.2 ± 0.4 |
| H | 54.6 ± 0.4 | 27.2 ± 0.3 |
| methylsulfinyl | 54.7 ± 0.6 | 26.9 ± 0.6 |
| propynyl | 54.7 ± 0.6 | 26.3 ± 0.6 |
| isopropenyl | 54.9 ± 0.6 | 25.6 ± 0.6 |
| vinyl | 54.9 ± 0.5 | 26.0 ± 0.5 |
| chloromethyl | 54.9 ± 0.5 | 26.9 ± 0.5 |
| trimethylsilyl | 55.1 ± 0.6 | 26.1 ± 0.6 |
| 4-pyridyl | 55.2 ± 0.8 | 27.3 ± 0.8 |
| silyl | 55.2 ± 0.5 | 26.8 ± 0.4 |
| 4-cyanophenyl | 55.2 ± 0.9 | 27.5 ± 0.9 |
| ethynyl | 55.3 ± 0.5 | 26.9 ± 0.5 |
| dihydroxyboryl | 55.6 ± 0.6 | 27.8 ± 0.6 |
| methylsulfonyl | 56.0 ± 0.7 | 28.5 ± 0.6 |
| difluoromethyl | 56.1 ± 0.6 | 28.9 ± 0.6 |
| trifluoromethyl | 56.2 ± 0.6 | 28.4 ± 0.6 |
| acetyl | 56.2 ± 0.6 | 29.2 ± 0.6 |
| methoxycarbonyl | 56.4 ± 0.6 | 28.7 ± 0.6 |
| formyl | 57.0 ± 0.5 | 30.1 ± 0.5 |
| cyano | 57.0 ± 0.5 | 29.0 ± 0.5 |
| carboxy | 57.6 ± 0.6 | 30.1 ± 0.6 |